Computed reactions and their energies (gas phase, electronic energies; products apart; closed-shell steps only; machine-learned potential)

reaction, reaction energy (kcal/mol)
CSC(F)CN=O>>C=CF.CSN=O,16.5 ± 0.5
CSC(F)CN=O>>C/[S+]=C(\F)CN[O-],29.4 ± 2.1
CSC(F)CN=O>>CSC(F)/C=N/O,-15.6 ± 0.5
CSC(F)CN=O>>CSC(F)/C=[NH+]/[O-],-4.4 ± 0.5
CSC(F)CN=O>>CF.O=NCC=S,25.5 ± 0.5
C[SiH2]/C(N)=C(/NCF)SC>>C=N/C(SC)=C(\N)[SiH2]C.F,10.1 ± 0.7
C[SiH2]/C(N)=C(/NCF)SC>>C[SiH2]C(=N)C(NCF)SC,5.7 ± 0.7
NC(=O)C[N+](=O)[O-]>>C=[N+]([O-])O.N=C=O,28.4 ± 0.5
NC(=O)C[N+](=O)[O-]>>N=C(O)C[N+](=O)[O-],13.1 ± 0.5
NC(=O)C[N+](=O)[O-]>>NC(=O)/C=[N+](/[O-])O,6.5 ± 0.5
NC(=O)C[N+](=O)[O-]>>NC(=O)CON=O,0.5 ± 0.5
NC(=O)C[N+](=O)[O-]>>C=[N+]([O-])OC(N)=O,14.9 ± 0.5
CC(=O)c1cc(C)on1>>C=C(O)c1cc(C)on1,12.4 ± 0.6
CC(=O)c1cc(C)on1>>C=C1CC(C(C)=O)=NO1,21.0 ± 0.6
CC(=O)c1cc(C)on1>>C=C=O.CC(=O)CC#N,8.1 ± 0.6
CC(=O)c1cc(C)on1>>CC(=O)C1(N=O)C=C1C,75.4 ± 0.7
CC(=O)c1cc(C)on1>>C=C=C/C(=N\O)C(C)=O,47.4 ± 0.7
CC(=O)c1cc(C)on1>>C=C1C=C(C(C)=O)[N-][OH+]1,74.5 ± 0.6
CC(=O)c1cc(C)on1>>C=C=CC(N=O)C(C)=O,69.2 ± 0.6
C=C=NCCCC(C)C=O>>C=CCC(C)C=O.CC#N,-8.5 ± 0.7
C=C=NCCCC(C)C=O>>C=C=NCC/C=C/C.C=O,29.8 ± 0.7
C=C=NCCCC(C)C=O>>C=C=NCCCC=C.C=O,31.9 ± 0.7
CS(=O)(=O)c1cc(C(N)=O)no1>>CS(=O)(=O)c1cc(C(=N)O)no1,15.9 ± 0.8
CS(=O)(=O)c1cc(C(N)=O)no1>>C=S(=O)(O)c1cc(C(N)=O)no1,45.9 ± 0.8